Calculated relative energies of isomers, kcal/mol (electronic energies, gas phase; best shapes found; from a machine-learned potential, ±0.6 kcal/mol)

BC(C=O)CN(C)C  0
[BH3-]C(C=O)C=[N+](C)C  3
CN(C)[C@@H]1[BH2-][C@H]1C=[OH+]  4
BC(CC=O)N(C)C  5

C=C1OC(=O)C(O)C1=C  0
CC(=O)C1=C(O)C(=O)C1  6
C=C(C(C)=O)C(O)=C=O  18
CC12CC1=C(O)C(=O)O2  36

CC(=O)CCCC#N  0
CC1=CCCC(=N)O1  8
C/C(O)=C/CCC#N  12
C=C(O)CCCC#N  12
CC(=O)CCC=C=N  28
CC(=O)C1CC[C]N1  41
CC1(O)CCC=C=N1  51

CC(=N)OC(F)C=N  0
CC1=NNCC(F)O1  5
C/C=N/NCC(=O)F  6
CC(=O)NN/C=C\F  14
C=C1NNCC(F)O1  25
C=C=NNCC(O)F  38
CC1=N[NH2+]C[C-](F)O1  72

C/C(S)=C(SC#N)\C(F)=C\O  0
CC(=S)C(SC#N)/C(F)=C/O  3
C[C@@]1(S)C(SC#N)=C(F)[C@H]1O  11
CC(S)=C=C(F)C(O)N=C=S  12

C=C1[C@@H](Cl)C(=O)CC[C@]1(C)Cl  0
C=C1[C@@](C)(Cl)C(=O)C[C@]1(C)Cl  0
C=C(C(Cl)=C=O)C(C)(Cl)CC  28

CC1=NCCC1=O  0
C=C1NCOC1=C  27
C=C(O)C1=NCC1  32
C=NC(=C)C(=C)O  34
C=NC1=C(O)CC1  38

C=NC(=N)S[Si](N)(Cl)Br  0
CN1S/C1=N\[Si](N)(Cl)Br  19
CN1C(=S)N1[Si](N)(Cl)Br  37
C/N=C1\[N-][NH2+][Si](Cl)(Br)S1  48
CN1N=C1S[Si](N)(Cl)Br  48

CCCN[Si](C)(C)C  0
CC(N)C[Si](C)(C)C  12
C[Si](C)(C)CCCN  15
CC[Si](C)(C)CCN  18

C[C@@H](O)C[C@@H]1[C@@H](C)P[C@@]1(P)S  0
C[C@@H]1C[C@@H](C(P)(P)S)[C@@H](C)O1  1
C/C=C(\CC(C)O)C(P)(P)S  12